Addition: 6 computed examples (electronic energies, gas phase; relative to separate molecules; closed-shell steps only; ±0.5 kcal/mol)

barrier, reaction energy in kcal/mol
CCC=C=O.c1ccoc1>>CCC(=C=O)C1C=CCO1  52  -4
C=P.NCC=C=O>>C=PC(C=O)CN  30  -27
Cl.O=C=C[N+](=O)[O-]>>O=C(Cl)/C=[N+](/[O-])O  8  -21
C#N.CC(=O)C/C=C/N(C)C>>CC(=O)/C=C\C(C=N)N(C)C  39  -3
O=C=CCl.c1c[nH]cn1>>O=C(CCl)n1ccnc1  50  -37
CCO.O=C=CCF>>CC(O)/C(O)=C\CF  83  -20